Computed reactions, easiest found (electronic energies, gas phase; reactants and products apart; closed-shell steps only; machine-learned potential)

reactant: CO/N=C(\N)CCl
product: CON/C(N)=C/Cl
barrier: 62.9 ± 0.5 kcal/mol
reaction energy: 19.4 ± 0.5 kcal/mol

reactant: CO/N=C(\N)CCl
product: CONC(=N)CCl
barrier: 72.4 ± 0.5 kcal/mol
reaction energy: 11.8 ± 0.5 kcal/mol

reactant: CO/N=C(\N)CCl
product: C.N=C(CCl)N=O
barrier: 79.4 ± 2.1 kcal/mol
reaction energy: 34.6 ± 2.1 kcal/mol

* * *

reactant: CN(S)CCS.S=CCCCl
product: CN(CCS)SSCCCCl
barrier: 25.6 ± 2.1 kcal/mol
reaction energy: -34.4 ± 0.8 kcal/mol

reactant: CN(S)CCS.S=CCCCl
product: CCC=S.CN(CCS)SCl
barrier: 64.0 ± 0.8 kcal/mol
reaction energy: -9.3 ± 0.8 kcal/mol

reactant: CN(S)CCS.S=CCCCl
product: CCCl.CN(S)C(C=S)CS
barrier: 80.9 ± 0.8 kcal/mol
reaction energy: -0.6 ± 0.8 kcal/mol

* * *

reactant: CCSC(C)OC(N)=O
product: CCSC(C)OC(=N)O
barrier: 52.3 ± 0.6 kcal/mol
reaction energy: 20.7 ± 0.6 kcal/mol

reactant: CCSC(C)OC(N)=O
product: C=CSCC.NC(=O)O
barrier: 53.3 ± 0.6 kcal/mol
reaction energy: 15.7 ± 0.6 kcal/mol

reactant: CCSC(C)OC(N)=O
product: CCSC(C)O.N=C=O
barrier: 55.6 ± 0.6 kcal/mol
reaction energy: 21.8 ± 0.6 kcal/mol

reactant: CCSC(C)OC(N)=O
product: CC=S.CCOC(N)=O
barrier: 80.7 ± 0.7 kcal/mol
reaction energy: 21.8 ± 0.6 kcal/mol

reactant: CCSC(C)OC(N)=O
product: CC(O)SCCC(N)=O
barrier: 90.0 ± 0.6 kcal/mol
reaction energy: 5.8 ± 0.6 kcal/mol

* * *

reactant: CC1=C(OC=O)C(O)CC1
product: CC1=C2O[C@@H](O)O[C@@H]2CC1
barrier: 51.8 ± 0.4 kcal/mol
reaction energy: 10.2 ± 0.4 kcal/mol

reactant: CC1=C(OC=O)C(O)CC1
product: CC1=C(O)C(OC=O)CC1
barrier: 62.8 ± 0.5 kcal/mol
reaction energy: -6.6 ± 0.4 kcal/mol

reactant: CC1=C(OC=O)C(O)CC1
product: C=C1CCC(O)C1=O.C=O
barrier: 67.5 ± 0.5 kcal/mol
reaction energy: 29.5 ± 0.4 kcal/mol

reactant: CC1=C(OC=O)C(O)CC1
product: CC1=C(OC=O)C=CC1.O
barrier: 68.0 ± 0.4 kcal/mol
reaction energy: 12.3 ± 0.4 kcal/mol

reactant: CC1=C(OC=O)C(O)CC1
product: CC1=CCC=C1OC=O.O
barrier: 68.5 ± 0.5 kcal/mol
reaction energy: 11.1 ± 0.4 kcal/mol

reactant: CC1=C(OC=O)C(O)CC1
product: C/C(=C\OC=O)CCC=O
barrier: 90.2 ± 0.4 kcal/mol
reaction energy: 10.8 ± 0.4 kcal/mol

reactant: CC1=C(OC=O)C(O)CC1
product: CC/C(C)=C(\C=O)OC=O
barrier: 90.4 ± 0.4 kcal/mol
reaction energy: 9.1 ± 0.4 kcal/mol

* * *

reactant: CC(C=O)C1=CCC[Si]1(C)C
product: CC1=C2C(CC[Si]2(C)C)OC1
barrier: 61.3 ± 0.8 kcal/mol
reaction energy: 1.4 ± 0.8 kcal/mol

reactant: CC(C=O)C1=CCC[Si]1(C)C
product: C.CC(C=O)C1=[Si](C)CC=C1
barrier: 77.4 ± 0.8 kcal/mol
reaction energy: 47.8 ± 0.8 kcal/mol

* * *

reactant: CCC(C)(F)/C(C)=N/C
product: C=C(CC)/C(C)=N/C.F
barrier: 57.4 ± 0.6 kcal/mol
reaction energy: 15.2 ± 0.6 kcal/mol

reactant: CCC(C)(F)/C(C)=N/C
product: C/C=C(C)/C(C)=N/C.F
barrier: 58.2 ± 0.6 kcal/mol
reaction energy: 13.7 ± 0.7 kcal/mol

reactant: CCC(C)(F)/C(C)=N/C
product: C=C.CN/C(C)=C(\C)F
barrier: 59.3 ± 0.7 kcal/mol
reaction energy: 35.6 ± 0.6 kcal/mol

reactant: CCC(C)(F)/C(C)=N/C
product: C/C=C(C)\C(C)=N\C.F
barrier: 67.2 ± 0.6 kcal/mol
reaction energy: 16.9 ± 0.6 kcal/mol

* * *

reactant: CCC1CCOC(=C=O)O1
product: C/C=C/CCOC(=O)C=O
barrier: 35.3 ± 0.4 kcal/mol
reaction energy: -26.1 ± 0.4 kcal/mol

reactant: CCC1CCOC(=C=O)O1
product: CC/C=C/COC(=O)C=O
barrier: 45.9 ± 0.4 kcal/mol
reaction energy: -25.1 ± 0.4 kcal/mol

* * *

reactant: NCCOC1=CCC1
product: C=CC(=C)OCCN
barrier: 38.5 ± 0.6 kcal/mol
reaction energy: -8.6 ± 0.6 kcal/mol

reactant: NCCOC1=CCC1
product: C=CN.O=C1CCC1
barrier: 50.3 ± 0.6 kcal/mol
reaction energy: -1.8 ± 0.6 kcal/mol

reactant: NCCOC1=CCC1
product: C1CC2(C1)NCCO2
barrier: 59.1 ± 0.6 kcal/mol
reaction energy: -15.2 ± 0.6 kcal/mol

reactant: NCCOC1=CCC1
product: NCCC1CCC1=O
barrier: 66.1 ± 2.1 kcal/mol
reaction energy: -23.4 ± 0.6 kcal/mol

reactant: NCCOC1=CCC1
product: C1CO[C@@H]2CC[C@H]2N1
barrier: 80.6 ± 2.1 kcal/mol
reaction energy: -3.6 ± 0.6 kcal/mol

reactant: NCCOC1=CCC1
product: C=N.COC1=CCC1
barrier: 83.2 ± 2.1 kcal/mol
reaction energy: 24.5 ± 0.6 kcal/mol

* * *

reactant: C[SiH2]CC(=O)CCF
product: C=C(CCF)O[SiH2]C
barrier: 31.7 ± 0.6 kcal/mol
reaction energy: -9.2 ± 0.6 kcal/mol

reactant: C[SiH2]CC(=O)CCF
product: C=CC(=O)C[SiH2]C.F
barrier: 60.0 ± 0.6 kcal/mol
reaction energy: 11.8 ± 0.6 kcal/mol

reactant: C[SiH2]CC(=O)CCF
product: C[SiH2]/C=C(\O)CCF
barrier: 62.0 ± 0.6 kcal/mol
reaction energy: 8.8 ± 0.6 kcal/mol

reactant: C[SiH2]CC(=O)CCF
product: C[SiH2]C/C(O)=C\CF
barrier: 67.7 ± 0.6 kcal/mol
reaction energy: 11.7 ± 0.6 kcal/mol

reactant: C[SiH2]CC(=O)CCF
product: C=[SiH]C.O=CCCF
barrier: 68.8 ± 0.6 kcal/mol
reaction energy: 50.7 ± 0.6 kcal/mol

reactant: C[SiH2]CC(=O)CCF
product: CCC(=O)C[SiH](C)F
barrier: 70.4 ± 0.6 kcal/mol
reaction energy: -56.3 ± 0.6 kcal/mol

* * *

reactant: CC(=[OH+])C1[BH2-]C1.CC(Br)C1C=C1
product: BC[C@@H](C(=C)O)[C@H]1C[C@@H]1[C@H](C)Br
barrier: 26.7 ± 0.8 kcal/mol
reaction energy: -44.2 ± 0.8 kcal/mol

reactant: CC(=[OH+])C1[BH2-]C1.CC(Br)C1C=C1
product: C[C@@H](Br)[C@@H]1C[C@H]1[C@](C)(O)[C@H]1BC1
barrier: 38.9 ± 0.8 kcal/mol
reaction energy: -33.8 ± 0.8 kcal/mol

* * *

reactant: CCOCC#CC(C)O
product: C=C=CC(C)O.CC=O
barrier: 46.2 ± 0.4 kcal/mol
reaction energy: 1.6 ± 0.4 kcal/mol

reactant: CCOCC#CC(C)O
product: CC=C=C=COCC.O
barrier: 71.8 ± 0.4 kcal/mol
reaction energy: 13.4 ± 0.4 kcal/mol

reactant: CCOCC#CC(C)O
product: C#CCOCC.CC=O
barrier: 81.4 ± 0.4 kcal/mol
reaction energy: 15.1 ± 0.4 kcal/mol

reactant: CCOCC#CC(C)O
product: C.CCOCC#CC=O
barrier: 95.3 ± 0.4 kcal/mol
reaction energy: 13.7 ± 0.4 kcal/mol

* * *

reactant: C[C@@]12CCN(CCCl)[C@]1(C)C2
product: C=C1N(CCCl)CCC1(C)C
barrier: 65.6 ± 0.8 kcal/mol
reaction energy: -11.5 ± 0.8 kcal/mol

reactant: C[C@@]12CCN(CCCl)[C@]1(C)C2
product: C=C1CC1(C)CCNCCCl
barrier: 73.9 ± 0.8 kcal/mol
reaction energy: 27.3 ± 0.8 kcal/mol

reactant: C[C@@]12CCN(CCCl)[C@]1(C)C2
product: CC1=CCN(CCCl)C1(C)C
barrier: 81.6 ± 0.8 kcal/mol
reaction energy: -5.8 ± 0.8 kcal/mol